Loss of methanethiol, calculated (gas phase, no zero-point energy; products apart; closed-shell steps only)

(barrier, reaction energy; kcal/mol)
- CSC1(O)C[BH2-][OH+]C1 → CS.O=C1C[BH2-][OH+]C1: 50.0 ± 0.6, 14.9 ± 0.6
- C=C(CN)SC → C#CCN.CS: 88.7 ± 0.4, 38.7 ± 0.4
- CSC(O)(BN(C)C)CO → CN(C)B/C(O)=C\O.CS: 62.3 ± 0.7, 19.5 ± 0.7
- CSC(C)(O)CBr → C=C(O)CBr.CS: 63.6 ± 0.5, 23.3 ± 0.5
- CSC(C)(O)CBr → CC(=O)CBr.CS: 49.6 ± 0.5, 13.4 ± 0.5
- CSN1CNNC1C → CC1=NCNN1.CS: 62.8 ± 2.1, -2.0 ± 0.6